Isomers, calculated energies in kcal/mol (gas phase, no zero-point energy; best shapes found; from a machine-learned potential, ±0.5 kcal/mol)

CCC(C#N)C(F)F < CC[C@@H](F)[C@@H](F)C#N < CCC(=C=N)C(F)F < FC(F)C1[C]NCC1 < CCC1(C(F)F)C=N1
0, 11, 24, 36, 41

C=C/C=C1\CCC(C(C)=O)C1 < C=C[C@@]12O[C@@H](C)[C@H]3C[C@@H]1[C@@H]2C3 < C[C@@H]1OC2=C3C[C@H]1C[C@@H]3CC2 < C[C@@H]1O[C@H]2CCC3=C2C[C@H]1C3 < C=C[C@@H]1O[C@@H](C)[C@@H]2CC=C1C2
0, 14, 20, 24, 43